Lowest calculated barriers found (gas phase, electronic energies; relative to separate molecules; from a machine-learned potential, ±0.7 kcal/mol)

Reactant: BO.CC(=O)/C=C/CF
Product: C/C(=C/CCF)OBO
Barrier: 10.4 kcal/mol
Reaction energy: -52.5 kcal/mol

Reactant: BO.CC(=O)/C=C/CF
Product: CC(/C=C/CF)OBO
Barrier: 12.6 kcal/mol
Reaction energy: -48.1 kcal/mol

Reactant: BO.CC(=O)/C=C/CF
Product: C/C(O)=C/C(BO)CF
Barrier: 40.6 kcal/mol
Reaction energy: -25.5 kcal/mol

---

Reactant: BO.C=CC(=O)CP(C)C
Product: CC(BO)C(=O)CP(C)C
Barrier: 15.8 kcal/mol
Reaction energy: -37.4 kcal/mol

Reactant: BO.C=CC(=O)CP(C)C
Product: CP(C)CC1=CC[OH+][BH2-]O1
Barrier: 16.8 kcal/mol
Reaction energy: -4.2 kcal/mol

Reactant: BO.C=CC(=O)CP(C)C
Product: BOC/C=C(\O)CP(C)C
Barrier: 32.5 kcal/mol
Reaction energy: -4.1 kcal/mol

Reactant: BO.C=CC(=O)CP(C)C
Product: CP(C)CC1(OBO)CC1
Barrier: 35.1 kcal/mol
Reaction energy: -41.2 kcal/mol

Reactant: BO.C=CC(=O)CP(C)C
Product: CP(C)C/C(O)=C/CBO
Barrier: 36.7 kcal/mol
Reaction energy: -24.7 kcal/mol

Reactant: BO.C=CC(=O)CP(C)C
Product: BOC(C)C(=O)CP(C)C
Barrier: 53.9 kcal/mol
Reaction energy: -14.8 kcal/mol

---

Reactant: BO.CC(=O)/C=C/C(=O)O
Product: C/C(=C/CC(=O)O)OBO
Barrier: 12.8 kcal/mol
Reaction energy: -51.5 kcal/mol

Reactant: BO.CC(=O)/C=C/C(=O)O
Product: CC(=O)CC(BO)C(=O)O
Barrier: 16.3 kcal/mol
Reaction energy: -36.2 kcal/mol

Reactant: BO.CC(=O)/C=C/C(=O)O
Product: CC(=O)C/C=C(/O)OBO
Barrier: 17.5 kcal/mol
Reaction energy: -35.8 kcal/mol

Reactant: BO.CC(=O)/C=C/C(=O)O
Product: BOC(C=C(O)O)C(C)=O
Barrier: 34.5 kcal/mol
Reaction energy: 13.8 kcal/mol

Reactant: BO.CC(=O)/C=C/C(=O)O
Product: C/C(O)=C/C(BO)C(=O)O
Barrier: 36.2 kcal/mol
Reaction energy: -26.7 kcal/mol

Reactant: BO.CC(=O)/C=C/C(=O)O
Product: BOC(C)(O)/C=C/C(=O)O
Barrier: 37.6 kcal/mol
Reaction energy: -5.9 kcal/mol

Reactant: BO.CC(=O)/C=C/C(=O)O
Product: BOC(O)(O)/C=C/C(C)=O
Barrier: 40.1 kcal/mol
Reaction energy: 6.3 kcal/mol